Lowest calculated barriers found (electronic energies, gas phase; products apart; machine-learned potential, ±0.03 eV)

**B[C@@H]1C[C@@](O)(C=O)[C@H]1C**
→ BC(C=C)C/C(O)=C\O: Ea = 2.15 eV, ΔE = +0.59 eV
→ B[C@@H]1CC(=O)[C@H]1C.[C-]#[O+].[H][H]: Ea = 2.91 eV, ΔE = +1.06 eV
→ B[C@H](C)[C@H](C)C(=O)C=O: Ea = 3.51 eV, ΔE = -0.23 eV